Calculated start, saddle point and product (gas phase, no zero-point energy; machine-learned potential, ±0.6 kcal/mol)

C=NCC1=NSCN1 → C#N.C=C1NCSN1 (loss of hydrogen cyanide)

Reactant (Å):
C 2.02 0.09 0.89
N 1.81 -1.13 0.60
C 0.80 -1.45 -0.41
C -0.22 -0.38 -0.68
N -0.22 0.31 -1.76
S -1.54 1.40 -1.73
C -1.88 1.12 0.04
N -1.21 -0.16 0.26
H 1.48 0.93 0.43
H 2.79 0.32 1.61
H 0.30 -2.35 -0.09
H 1.32 -1.67 -1.34
H -1.46 1.91 0.66
H -2.95 1.05 0.21
H -1.00 -0.41 1.21

Transition state (Å), 51 kcal/mol above it:
C 1.86 0.41 1.03
N 1.75 -0.79 1.09
C 0.75 -1.44 -0.65
C -0.12 -0.38 -0.76
N 0.39 0.84 -1.01
S -0.85 2.02 -0.81
C -1.86 0.89 0.19
N -1.45 -0.40 -0.34
H 1.22 0.94 -0.09
H 2.37 1.09 1.70
H 1.67 -1.42 -1.22
H 0.40 -2.41 -0.32
H -2.91 1.09 -0.02
H -1.65 1.01 1.25
H -1.69 -1.20 0.23

Product (Å), at 13 kcal/mol:
C 2.66 2.19 1.97
N 2.34 1.27 1.35
C 0.38 -1.99 -1.20
C -0.27 -0.86 -0.91
N 0.35 0.42 -0.90
S -0.82 1.62 -0.55
C -1.89 0.41 0.25
N -1.63 -0.75 -0.58
H 1.10 0.45 -0.22
H 2.96 3.03 2.55
H 1.40 -1.95 -1.55
H -0.11 -2.95 -1.11
H -2.93 0.73 0.16
H -1.62 0.27 1.30
H -2.05 -1.62 -0.28

Bond lengths, start to saddle to product (Å; atoms in order): C1–H9 1.09, 1.40, 3.21; N2–C3 1.46, 2.11, 4.58; N5–H9 2.85, 1.24, 1.01